Calculated reactions, lowest barriers found (gas phase, no zero-point energy; reactants and products apart; from a machine-learned potential)

CS(=O)CC=C=CC=O
  C=C/C=C/C=O.C=S=O   barrier 164 ± 3 kJ/mol, reaction energy 16 ± 3 kJ/mol
  CS(=O)CC#C/C=C\O   barrier 187 ± 3 kJ/mol, reaction energy -1 ± 3 kJ/mol  ([1,5] hydrogen shift)
  C[S+](O)/C=C/[C-]=C\C=O   barrier 215 ± 3 kJ/mol, reaction energy 98 ± 3 kJ/mol  ([1,3] hydrogen shift)
  [CH2-][S+](O)CC=C=CC=O   barrier 224 ± 3 kJ/mol, reaction energy 120 ± 3 kJ/mol  ([1,3] hydrogen shift)
  CS(=O)CC=C=C=CO   barrier 275 ± 3 kJ/mol, reaction energy 74 ± 3 kJ/mol  ([1,3] hydrogen shift)
  C[S+]1C=C[C-]=CC(O)O1   barrier 291 ± 3 kJ/mol, reaction energy 171 ± 3 kJ/mol
  CS/C=C\C(=O)CC=O   barrier 337 ± 3 kJ/mol, reaction energy -161 ± 3 kJ/mol

C=C[SiH2]SC(C)(N)F
  C=C[SiH2]F.CC(N)=S   barrier 55 ± 2 kJ/mol, reaction energy -71 ± 2 kJ/mol
  C=C[SiH2]S.CC(=N)F   barrier 169 ± 2 kJ/mol, reaction energy 51 ± 2 kJ/mol
  C=C[SiH2]SC(C)=N.F   barrier 195 ± 2 kJ/mol, reaction energy 38 ± 2 kJ/mol  (loss of hydrogen fluoride)
  C=C[SiH2]SC(=C)N.F   barrier 203 ± 2 kJ/mol, reaction energy 73 ± 2 kJ/mol  (loss of hydrogen fluoride)

C=C1COCC1(F)C(=S)C#N
  N#C[C@H]1SCC2=COC[C@@]21F   barrier 219 ± 3 kJ/mol, reaction energy -88 ± 3 kJ/mol
  FC1=C(CN=C=C=S)COC1   barrier 222 ± 3 kJ/mol, reaction energy 162 ± 9 kJ/mol  ([3,3] sigmatropic shift)
  N#C[C@]1(S)CC2=COC[C@]21F   barrier 228 ± 3 kJ/mol, reaction energy 45 ± 3 kJ/mol
  C=C1COC=C1C(=S)C#N.F   barrier 277 ± 3 kJ/mol, reaction energy -30 ± 3 kJ/mol  (loss of hydrogen fluoride)
  C=C(C)C(F)(C=O)C(=S)C#N   barrier 319 ± 9 kJ/mol, reaction energy -3 ± 3 kJ/mol
  N=C1CC2=COCC2(F)C1=S   barrier 322 ± 3 kJ/mol, reaction energy -41 ± 3 kJ/mol

COCC=C=CN
  C=C/C=C/N.C=O   barrier 185 ± 2 kJ/mol, reaction energy -39 ± 2 kJ/mol  (loss of formaldehyde)
  COC/C=C/C=N   barrier 216 ± 2 kJ/mol, reaction energy -78 ± 2 kJ/mol  ([1,3] hydrogen shift)
  COC/C=C\C=N   barrier 220 ± 2 kJ/mol, reaction energy -68 ± 2 kJ/mol  ([1,3] hydrogen shift)
  C#CC(N)COC   barrier 300 ± 9 kJ/mol, reaction energy 8 ± 2 kJ/mol  ([1,3] shift of a group)

C=C(F)N=C=O.CON=C=NO
  CON1/C(=N/O)CC1(F)N=C=O   barrier 89 ± 4 kJ/mol, reaction energy -159 ± 4 kJ/mol  ([2+2] cycloaddition)
  CO/N=C(\N=O)C(C)(F)N=C=O   barrier 146 ± 4 kJ/mol, reaction energy -109 ± 9 kJ/mol  (addition)
  C=C(F)/N=C(/O)ON=C=NOC   barrier 195 ± 4 kJ/mol, reaction energy 4 ± 4 kJ/mol  (addition)

C=C=CC[Si](C)(C)C
  C=CC(=C)[Si](C)(C)C   barrier 230 ± 3 kJ/mol, reaction energy -53 ± 2 kJ/mol  ([1,3] shift of a group)
  C#CC=C.C[SiH](C)C   barrier 301 ± 2 kJ/mol, reaction energy 136 ± 2 kJ/mol
  C[Si](C)(C)CC1=CC1   barrier 336 ± 3 kJ/mol, reaction energy 73 ± 2 kJ/mol
  C=C(C)C1C[Si]1(C)C   barrier 391 ± 2 kJ/mol, reaction energy 20 ± 2 kJ/mol
  C#CC[Si](C)(C)CC   barrier 429 ± 3 kJ/mol, reaction energy 7 ± 2 kJ/mol